[R]C=CCCl with methanol (addition): calculated barriers against R (gas phase, electronic energies; relative to separate molecules; closed-shell steps only; lowest routes found; machine-learned potential, ±3 kJ/mol)

R = cyclopropyl: CO.ClC/C=C/C1CC1 → COC(CCCl)C1CC1

barrier, kJ/mol
CN(C)/C=C/CCl.CO → COC(CCCl)N(C)C: 166
CO.ClC/C=C/c1ccncc1 → COC(CCCl)c1ccncc1: 228
CO.ClC/C=C/C1CC1 → COC(CCCl)C1CC1: 228
CC(=O)/C=C/CCl.CO → COC(CCCl)C(C)=O: 236
CC(C)/C=C/CCl.CO → COC(CCCl)C(C)C: 219
CO.ClC/C=C/Oc1ccccc1 → COC(CCCl)Oc1ccccc1: 202
CO.Cl/C=C/CCl → COC(Cl)CCCl: 227
CO.ClC/C=C/C1CO1 → CO[C@H](CCCl)[C@@H]1CO1: 222
CO.O=[N+]([O-])/C=C/CCl → COC(CCCl)[N+](=O)[O-]: 226
CO.O=C/C=C/CCl → COC(C=O)CCCl: 228